Easiest reactions found, calculated (gas phase, no zero-point energy; products apart; closed-shell steps only)

**C#CCCSC(C)=O**

| product | reaction energy (eV) | barrier (eV) |
|---|---|---|
| C#CC=C.CC(O)=S | 1.14 ± 0.02 | 2.29 ± 0.02 |
| CC1(O)C=C=CCS1 | 0.94 ± 0.02 | 2.60 ± 0.02 |
| CC(=O)/C=C1\CCS1 | -0.66 ± 0.02 | 2.66 ± 0.09 |
| CC1OC=C=CCS1 | 0.99 ± 0.03 | 2.98 ± 0.03 |
| C#CCCS.C=C=O | 1.52 ± 0.02 | 2.99 ± 0.02 |
| C#CCCSC(=C)O | 0.92 ± 0.02 | 3.05 ± 0.02 |

**CSC(=O)Cc1ccc(Cl)cc1**

| product | reaction energy (eV) | barrier (eV) |
|---|---|---|
| CSC(=O)/C=C1/C=CC(Cl)=CC1 | 1.12 ± 0.04 | 3.98 ± 0.04 |
| CSC(=O)Cc1cc#ccc1.Cl | 3.47 ± 0.04 | 4.50 ± 0.04 |

**CC(=O)OCSC(C)=O**

| product | reaction energy (eV) | barrier (eV) |
|---|---|---|
| C=S.CC(=O)OC(C)=O | 1.06 ± 0.03 | 1.85 ± 0.03 |
| C=O.CC(=O)OC(C)=S | 1.51 ± 0.03 | 1.93 ± 0.03 |
| C=C=O.CC(=O)OCS | 1.38 ± 0.03 | 2.96 ± 0.03 |
| C=C(O)SCOC(C)=O | 0.92 ± 0.03 | 3.08 ± 0.03 |
| C=C(O)OCSC(C)=O | 1.09 ± 0.03 | 3.24 ± 0.03 |
| C=C=O.CC(=O)SCO | 1.53 ± 0.03 | 3.25 ± 0.03 |
| CC(=O)CC(=O)SCO | 0.45 ± 0.03 | 3.53 ± 0.03 |

**CCC(=O)SCN**

| product | reaction energy (eV) | barrier (eV) |
|---|---|---|
| C=N.CCC(O)=S | 1.22 ± 0.02 | 1.28 ± 0.02 |
| CCC(=O)[NH2+]C[S-] | 1.50 ± 0.02 | 1.56 ± 0.02 |
| CCC1(O)NCS1 | 0.76 ± 0.02 | 2.42 ± 0.02 |
| C/C=C(\O)SCN | 0.85 ± 0.02 | 3.17 ± 0.02 |